Easiest reactions found, calculated (electronic energies, gas phase; products apart; closed-shell steps only)

Start: C=C/C(C)=N\C(=C)F

| product | barrier (kcal/mol) | reaction energy (kcal/mol) | kind |
|---|---|---|---|
| CC1=CCCC(F)=N1 | 35.6 ± 0.6 | -27.0 ± 0.6 | ring closure (ring of 6) |
| C=C=C(C)/N=C(\C)F | 40.5 ± 0.6 | 6.8 ± 0.6 | [1,5] hydrogen shift |
| CC1=CCC2(F)CN12 | 46.3 ± 2.1 | -1.2 ± 0.6 |  |
| C=C=N/C(C)=C\CF | 49.6 ± 0.6 | 9.8 ± 0.6 | [1,5] shift of a group |
| C#C/N=C(/C)C=C.F | 59.3 ± 0.6 | 28.4 ± 0.6 | loss of hydrogen fluoride |


Start: C/C=C\CNOCC

| product | barrier (kcal/mol) | reaction energy (kcal/mol) | kind |
|---|---|---|---|
| C/C=C\C=N.CCO | 58.4 ± 0.6 | -24.1 ± 0.6 | loss of ethanol |